Computed barriers and reaction energies (gas phase, electronic energies; products apart; from a machine-learned potential, ±0.6 kcal/mol)

reactant: NC[C:2](N)(C=[NH:1])[CH2:3][SH:4]
product: NC/[C:2](N)=C/[NH2:1].[CH2:3]=[S:4]
bonds: broken C2-C3, S4-H5; formed N1-H5
barrier: 31 kcal/mol
reaction energy: 30 kcal/mol

reactant: N[C:2](C=[NH:1])(CS)[CH2:3][NH2:4]
product: N/[C:2](=C\[NH2:1])CS.[CH2:3]=[NH:4]
bonds: broken C2-C3, N4-H5; formed N1-H5
barrier: 50 kcal/mol
reaction energy: 23 kcal/mol

reactant: NC(CS)(C[NH2:3])[CH:2]=[NH:1]
product: N[C@@]1(CS)C[NH:3][C@H:2]1[NH2:1]
bonds: broken N3-H4; formed N1-H4, C2-N3
barrier: 60 kcal/mol
reaction energy: 8 kcal/mol

reactant: NCC(CS)([CH:2]=[NH:1])[NH2:3]
product: NC[C@@]1(CS)[C@H:2]([NH2:1])[NH:3]1
bonds: broken N3-H4; formed N1-H4, C2-N3
barrier: 75 kcal/mol
reaction energy: 13 kcal/mol